Calculated start, saddle point and product (electronic energies, gas phase; ±0.02 eV)

ClC1(Br)CCOC=C1Br → ClC1=C(Br)C(Br)OCC1 ([1,3] shift of a group)

Reactant (Å):
Cl 2.641 -0.543 0.555
C 1.069 -0.387 -0.258
Br 1.195 -1.320 -1.989
C 0.001 -1.054 0.603
C -1.372 -0.636 0.135
O -1.547 0.776 0.289
C -0.513 1.510 -0.167
C 0.703 1.036 -0.479
Br 1.964 2.207 -1.231
H 0.151 -0.722 1.631
H 0.119 -2.135 0.565
H -1.520 -0.889 -0.916
H -2.151 -1.097 0.733
H -0.757 2.557 -0.265

Transition state (Å), 1.48 eV above it:
Cl 2.671 -0.299 0.840
C 1.086 0.055 0.389
Br 0.582 -0.817 -2.487
C 0.016 -0.848 0.919
C -1.294 -0.699 0.173
O -1.575 0.675 -0.230
C -0.592 1.437 -0.555
C 0.754 1.224 -0.228
Br 1.990 2.488 -0.812
H -0.086 -0.629 1.986
H 0.345 -1.881 0.820
H -1.259 -1.249 -0.766
H -2.146 -0.980 0.781
H -0.897 2.353 -1.046

Product (Å), at -0.16 eV:
Cl 2.610 0.001 1.404
C 1.092 0.112 0.609
Br -0.457 0.479 -2.844
C 0.034 -0.832 1.091
C -1.128 -0.850 0.117
O -1.495 0.480 -0.241
C -0.519 1.129 -0.950
C 0.851 1.000 -0.359
Br 2.128 2.199 -1.011
H -0.290 -0.528 2.088
H 0.459 -1.833 1.175
H -0.865 -1.399 -0.790
H -2.013 -1.294 0.560
H -0.810 2.167 -1.063

Changing bonds at start, saddle and product (Å; atoms numbered as listed): C2–Br3 1.97, 3.05, 3.80; Br3–C7 3.77, 3.19, 2.00


COCC1CC[C+](C)C1 → C/[O+]=C/[C@H]1CC[C@H](C)C1 ([1,4] hydrogen shift)

Reactant (Å):
C 0.546 0.099 1.542
C -0.964 -0.144 1.475
C -1.153 -1.256 0.555
C -2.396 -1.996 0.393
C 0.099 -1.550 -0.136
C 1.041 -0.374 0.168
C 0.908 0.696 -0.905
O 1.632 1.811 -0.484
C 1.681 2.824 -1.477
H 0.799 1.137 1.731
H 0.976 -0.512 2.336
H -1.542 -0.214 2.396
H -1.452 0.669 0.896
H -3.266 -1.426 0.706
H -2.303 -2.840 1.094
H -2.510 -2.423 -0.600
H 0.443 -2.443 0.423
H -0.019 -1.878 -1.169
H 2.078 -0.697 0.211
H -0.150 0.962 -1.072
H 1.291 0.308 -1.857
H 2.185 2.461 -2.374
H 0.675 3.159 -1.739
H 2.240 3.652 -1.057

Transition state (Å), 0.31 eV above it:
C 0.883 -0.008 1.718
C -0.653 -0.112 1.613
C -0.877 -0.931 0.387
C -2.206 -1.239 -0.162
C 0.372 -1.699 0.108
C 1.338 -0.533 0.349
C 0.833 0.423 -0.712
O 1.151 1.713 -0.502
C 0.917 2.585 -1.617
H 1.219 1.007 1.904
H 1.267 -0.650 2.507
H -1.098 -0.672 2.443
H -1.181 0.840 1.568
H -2.913 -0.426 -0.026
H -2.566 -2.093 0.429
H -2.165 -1.565 -1.197
H 0.478 -2.491 0.856
H 0.403 -2.140 -0.887
H 2.399 -0.744 0.271
H -0.350 0.266 -0.612
H 0.993 0.072 -1.739
H 1.460 2.228 -2.490
H -0.149 2.637 -1.832
H 1.283 3.560 -1.322

Product (Å), at -0.66 eV:
C 0.632 0.361 1.638
C -0.786 -0.187 1.821
C -1.240 -0.530 0.408
C -2.491 -1.386 0.323
C -0.014 -1.228 -0.178
C 1.210 -0.405 0.430
C 1.645 0.376 -0.707
O 1.209 1.537 -0.917
C 1.570 2.253 -2.144
H 0.598 1.428 1.424
H 1.262 0.220 2.511
H -0.766 -1.098 2.420
H -1.441 0.525 2.319
H -3.342 -0.862 0.752
H -2.355 -2.317 0.874
H -2.737 -1.636 -0.708
H 0.078 -2.246 0.196
H -0.024 -1.281 -1.268
H 2.008 -1.102 0.676
H -1.404 0.404 -0.140
H 2.305 -0.060 -1.458
H 2.246 1.643 -2.734
H 0.638 2.442 -2.663
H 2.033 3.176 -1.820

Bond lengths, start to saddle to product (Å; atoms in order): C7–H20 1.10, 1.20, 3.10; C3–H20 2.93, 1.65, 1.10